Calculated relative energies of isomers, kcal/mol (gas phase, electronic energies; best shapes found; ±0.7 kcal/mol)

| isomer | energy |
|---|---|
| C[C@@H](O)[C@H]1CC=CCC1=N | 0.0 |
| CC(O)C1=C(N)CC=CC1 | 2.7 |
| C[C@@H](O)[C@@]12C[C@@H]1CCC2=N | 9.8 |